Computed reactions and their energies (electronic energies, gas phase; products apart; closed-shell steps only; ±2 kJ/mol)

reactant: CC(=N)C(C)N(C)O
product: C[C@H]1N(C)O[C@@]1(C)N
reaction energy: 13 kJ/mol

reactant: CC(=N)C(C)N(C)O
product: C=NC(C)C(C)=N.O
reaction energy: -91 kJ/mol

reactant: CC(=N)C(C)N(C)O
product: C/C(N)=C(/C)N(C)O
reaction energy: 12 kJ/mol

reactant: CC(=N)C(C)N(C)O
product: CC(=N)N(C)C(C)O
reaction energy: -165 kJ/mol

reactant: CC(=N)C(C)N(C)O
product: CC(=N)C(O)N(C)C
reaction energy: -130 kJ/mol

reactant: CC(=N)C(C)N(C)O
product: CCC(C)=N.CN=O
reaction energy: 93 kJ/mol

reactant: CC(=N)C(C)N(C)O
product: C.CC(=N)C(C)N=O
reaction energy: 79 kJ/mol

* * *

reactant: C/C(N)=C(/C)[SiH3]
product: CC(=N)C(C)[SiH3]
reaction energy: -3 kJ/mol

reactant: C/C(N)=C(/C)[SiH3]
product: C=C([SiH3])C(C)=N.[H][H]
reaction energy: 133 kJ/mol

reactant: C/C(N)=C(/C)[SiH3]
product: C=C([NH3+])[C-](C)[SiH3]
reaction energy: 256 kJ/mol

reactant: C/C(N)=C(/C)[SiH3]
product: CC#CC.N[SiH3]
reaction energy: 83 kJ/mol

reactant: C/C(N)=C(/C)[SiH3]
product: C=C(N)C(=C)[SiH3].[H][H]
reaction energy: 155 kJ/mol